Easiest reactions found, calculated (gas phase, electronic energies; reactants and products apart; machine-learned potential, ±0.8 kcal/mol)

reaction, reaction energy, barrier (kcal/mol)
CCOC#CO/C=C/OC -> C=C.CO/C=C/OC=C=O | -12.2 | 34.8
CCOC#CO/C=C/OC -> CCOC1=[C-][O+]=CC1OC | +12.7 | 35.0
CCOC#CO/C=C/OC -> C=C.CO/C=C/OC#CO | +19.5 | 66.0
C#CC(S)NC.C/C(F)=N/N -> CNC(S)=C=CN(N)C(C)F | -15.3 | 46.1
CC1CC=C(C(C)(C)F)C=N1 -> CC1=NC=C(C(C)(C)F)CC1 | -4.0 | 43.9
CC1CC=C(C(C)(C)F)C=N1 -> CC1C=CC(C(C)(C)F)=CN1 | +1.1 | 48.0
CC1CC=C(C(C)(C)F)C=N1 -> CC1CC=NC=C1C(C)(C)F | +1.2 | 63.2
CC1CC=C(C(C)(C)F)C=N1 -> C[C@H]1[C@H]2CC(C(C)(C)F)=CN12 | +20.8 | 65.5
CC1CC=C(C(C)(C)F)C=N1 -> CC1=N[C@H]2[C@@H](C1)[C@@H]2C(C)(C)F | +4.9 | 67.5
CC1CC=C(C(C)(C)F)C=N1 -> C[C@H]1C=C[C@@]2(C(C)(C)F)CN12 | +18.9 | 79.6